Calculated reactions (gas phase, electronic energies; relative to separate molecules; from a machine-learned potential, ±0.8 kcal/mol)

reaction, barrier (kcal/mol)
CC(=O)/N=C\N.OCO/C=C\Br>>C=O.CC(=O)/N=C\N.O/C=C\Br,17.2
CC(=O)/N=C\N.OCO/C=C\Br>>C/C(O)=N/C(N)OCO/C=C\Br,36.8
CC(=O)/N=C\N.OCO/C=C\Br>>C=C(/N=C\N)OC(CBr)OCO,41.8